Loss of ethane: 6 computed examples (gas phase, electronic energies; products apart; closed-shell steps only)

(barrier, reaction energy; kcal/mol)
CCC(C)C1=C(O)CCC1=O>>CC.CC=C1C(=O)CCC1=O  65.8 ± 0.5  18.6 ± 0.4
CCC(/C=C\O)C(C)C>>CC.CC(C)/C=C\C=O  72.5 ± 0.4  12.6 ± 0.4
C=C(PF)C(S)(CC)CF>>C=C(PF)C(=S)CF.CC  83.8 ± 0.7  17.6 ± 0.7
CC[C@@H](O)[C@H](C)O>>CC.CC(O)C=O  87.6 ± 0.3  14.3 ± 0.3
CCO[C@@H](O)C[C@H](C)CC>>C/C=C/C(O)OCC.CC  96.2 ± 2.0  22.9 ± 0.4
CC[C@@H](O)[C@H](O)C(F)(F)F>>CC.O=CC(O)C(F)(F)F  98.3 ± 0.7  17.9 ± 0.7